Calculated reactions, lowest barriers found (electronic energies, gas phase; products apart, ions in contact; closed-shell steps only; from a machine-learned potential, ±3 kJ/mol)

reactant: C=C[C@](CN)(N=C=O)[C@@H](N)O
product: C=CC(C=O)(CN)N=C=O.N
barrier: 189 kJ/mol
reaction energy: 63 kJ/mol

reactant: C=C[C@](CN)(N=C=O)[C@@H](N)O
product: C=CC(C=N)(CN)N=C=O.O
barrier: 266 kJ/mol
reaction energy: 70 kJ/mol

reactant: C=C1C(=O)C[Si]1(C)C
product: C=CC(=O)C=[Si](C)C
barrier: 288 kJ/mol
reaction energy: 79 kJ/mol

reactant: CC(=O)OC(Cl)CCC[O-]
product: CC(=O)O[C-](Cl)CCCO
barrier: 40 kJ/mol
reaction energy: 27 kJ/mol

reactant: CC(=O)OC(Cl)CCC[O-]
product: CC(=O)O/C=C/CCO.[Cl-]
barrier: 51 kJ/mol
reaction energy: -131 kJ/mol

reactant: CC(=O)OC(Cl)CCC[O-]
product: CC(=O)OC(Cl)C[CH-]CO
barrier: 171 kJ/mol
reaction energy: 102 kJ/mol

reactant: CC(=O)OC(Cl)CCC[O-]
product: C1COC1.CC(=O)O[CH-]Cl
barrier: 254 kJ/mol
reaction energy: 200 kJ/mol